Computed reactions, easiest found (gas phase, no zero-point energy; reactants and products apart; ±0.5 kcal/mol)

Reactions of CBC.COCS

| product | barrier (kcal/mol) | reaction energy (kcal/mol) |
|---|---|---|
| CB(C)COCS.[H][H] | 30.9 | 2.3 |